Isomers by computed energy, kcal/mol (gas phase, electronic energies; best shapes found)

O=C(S)C#C/C(Br)=N/S  0.0
O=C=C=C=C(Br)N(S)S  36.5 ± 0.6
[O+]#CC=C=C(Br)N([S-])S  46.0 ± 2.1